Addition: 15 computed examples (gas phase, no zero-point energy; relative to separate molecules; closed-shell steps only)

(barrier, reaction energy; kcal/mol)
C=CC(=C)OC.CCCCl → C=C(OC)[C@@H](C)[C@H](Cl)CC: 90.1 ± 0.7, -24.6 ± 0.7
Cl.N#Cc1ccc(CCl)cc1 → N#CC1=CCC(Cl)(CCl)C=C1: 52.2 ± 0.8, 15.9 ± 0.8
C#CCCCl.CCO → CCO/C=C/CCCl: 48.5 ± 0.6, -32.2 ± 0.6
ClCc1ccncc1.O=[O+][O-] → OOOc1cnccc1CCl: 33.7 ± 2.2, -43.5 ± 0.8
C1=CCC=C1.SCCl → S[C@@H](Cl)[C@H]1C=CCC1: 48.4 ± 0.6, -22.6 ± 0.6
ClCc1ccccc1.c1ccoc1 → Cl/C=C1\C=CC=C[C@@H]1[C@H]1C=COC1: 51.8 ± 0.9, 23.4 ± 0.9
BO.ClCOc1ccccc1 → OBC1C=CCC(OCCl)=C1: 47.2 ± 0.8, -1.0 ± 0.8
C=CO.CCCCl → CC(CCl)CCO: 97.7 ± 0.6, -19.4 ± 0.5
CCl.Oc1ccccc1 → OC1=CC(CCl)C=CC1: 75.7 ± 0.7, 8.2 ± 0.7
BO.COc1ccc(CCl)cc1 → BO[C@]1(CCl)C=C[C@@H](OC)C=C1: 74.3 ± 0.9, 26.4 ± 0.8
C=COC.COCCCl → COCCC(Cl)COC: 92.2 ± 0.7, -20.1 ± 0.6
COc1ccc(CCl)cc1.O=CO → COC1=CC(C(O)O)/C(=C\Cl)C=C1: 56.8 ± 0.9, 25.2 ± 0.9
C=C1NC1=O.ClCC1=CC1 → C=C1N[C@@]1(O)[C@H]1C/C1=C\Cl: 28.0 ± 0.7, -34.7 ± 0.7
BO.ClCc1ccc(Cl)cc1 → OBC1C=C(Cl)CC=C1CCl: 44.2 ± 0.8, -2.7 ± 0.8
CC(=O)NCCl.[SiH4] → CC(NCCl)O[SiH3]: 37.7 ± 0.5, -25.3 ± 0.5